Isomers by computed energy, kcal/mol (gas phase, electronic energies; best shapes found; ±0.6 kcal/mol)

CCC#CC(=O)NC  0.0
CNC(=O)C=C1CC1  3.5
CCC#C/C(O)=N/C  15.2
C/N=C(\O)C=C1CC1  16.7
CNC(O)=C=C1CC1  44.3

C[C@](F)(Cl)C(=O)[C@H](O)Cl  0.0
C[C@](F)(Cl)C(=O)[C@@H](O)Cl  1.0
CO/C(=C/Cl)C(O)(F)Cl  24.1
COC(Cl)/C(O)=C(\F)Cl  27.4
CO/C(=C(/F)Cl)C(O)Cl  29.8
CO[C@]1([C@H](F)Cl)O[C@@H]1Cl  37.5